Computed reactions, easiest found (electronic energies, gas phase; reactants and products apart; closed-shell steps only)

**C/C(=C(\[O-])F)c1cccs1**
- CC(=C=O)/C(F)=C\C=C/[S-]: ΔE 42.0 ± 0.7 kcal/mol, activation energy 75.0 ± 0.7 kcal/mol

---

**C1=C2[CH-][NH+]12.O=NC=C=CF**
- O=[N+]=C/C(=C\F)C12[CH-][NH+]1[CH-]2: ΔE -36.7 ± 0.9 kcal/mol, activation energy -3.6 ± 0.8 kcal/mol
- ON(C=C=CF)C1=CN=C1: ΔE -92.1 ± 0.7 kcal/mol, activation energy -2.1 ± 0.7 kcal/mol

---

**CO/C(O)=C(/C)CC(O)O**
- CO/C(O)=C(/C)CC=O.O: ΔE 11.3 ± 0.4 kcal/mol, activation energy 44.0 ± 0.4 kcal/mol
- C=C(C)C(O)OC.O=CO: ΔE 3.1 ± 0.4 kcal/mol, activation energy 47.8 ± 0.4 kcal/mol
- CC(C)(CC(O)O)C(=O)O: ΔE -38.1 ± 0.4 kcal/mol, activation energy 48.2 ± 2.0 kcal/mol
- CO[C@@]1(O)O[C@H](O)C[C@H]1C: ΔE -19.6 ± 0.4 kcal/mol, activation energy 54.2 ± 0.4 kcal/mol
- COC(O)=C(C)C.O=CO: ΔE 2.2 ± 0.4 kcal/mol, activation energy 82.4 ± 0.4 kcal/mol

---

**OC(S)OCOC1C=C1**
- OC=S.OCOC1C=C1: ΔE 5.2 ± 0.6 kcal/mol, activation energy 34.8 ± 0.6 kcal/mol
- O=COCOC1C=C1.S: ΔE -3.1 ± 0.6 kcal/mol, activation energy 37.2 ± 0.6 kcal/mol
- O.S=COCOC1C=C1: ΔE 9.1 ± 0.6 kcal/mol, activation energy 39.8 ± 0.6 kcal/mol
- C1=CC1.O=COC(O)S: ΔE -4.3 ± 0.6 kcal/mol, activation energy 42.1 ± 0.6 kcal/mol
- O=CS.OCOC1C=C1: ΔE 4.3 ± 0.6 kcal/mol, activation energy 42.4 ± 0.6 kcal/mol

---

**CC1(CN)NS1.N#C/C=C\OO**
- C[C@@]1(CN[C@@H](CC#N)OO)NS1: ΔE -22.6 ± 0.8 kcal/mol, activation energy 37.3 ± 0.8 kcal/mol
- C[C@@]1(CN[C@H](CC#N)OO)NS1: ΔE -24.9 ± 0.8 kcal/mol, activation energy 45.3 ± 0.8 kcal/mol

---

**Bc1o[nH+]cc1[O-]**
- BC(=O)C(=O)C=N: ΔE -24.7 ± 0.5 kcal/mol, activation energy 19.9 ± 0.5 kcal/mol
- B=C1ONC=C1O: ΔE 36.5 ± 2.1 kcal/mol, activation energy 60.3 ± 2.1 kcal/mol

---

**C/C=C(\CC)C(=O)COC**
- C=C(O)/C(=C/C)CC.C=O: ΔE 18.0 ± 0.4 kcal/mol, activation energy 62.5 ± 0.4 kcal/mol
- C.C/C=C(\CC)C(=O)C=O: ΔE 1.7 ± 0.4 kcal/mol, activation energy 90.2 ± 2.0 kcal/mol

---

**C/C=C(/C)C(C)(Cl)CO**
- C=C/C(C)=C(\C)CO.Cl: ΔE 16.7 ± 0.6 kcal/mol, activation energy 45.9 ± 0.6 kcal/mol
- C=C(CO)C(C)(Cl)CC: ΔE 0.6 ± 0.6 kcal/mol, activation energy 79.7 ± 2.1 kcal/mol
- C.C=C/C(C)=C(\Cl)CO: ΔE 18.0 ± 0.6 kcal/mol, activation energy 87.6 ± 0.6 kcal/mol
- C/C=C(/C)C(C)Cl.C=O: ΔE 17.6 ± 0.6 kcal/mol, activation energy 99.9 ± 0.6 kcal/mol

---

**COC[n+]1ccccc1[SiH3]**
- CO/C=[N+]1\C=CCC=C1[SiH3]: ΔE 20.1 ± 0.7 kcal/mol, activation energy 84.1 ± 0.7 kcal/mol
- C=[N+]1C([SiH3])=CC=CC1OC: ΔE 36.7 ± 0.7 kcal/mol, activation energy 91.8 ± 0.7 kcal/mol

---

**C[C@@H]1CN=C(C(=N)F)[C@H]1C**
- C[C@@H]1CN=C(C#N)[C@H]1C.F: ΔE 5.3 ± 0.7 kcal/mol, activation energy 53.1 ± 0.7 kcal/mol
- C=CC(C)CN=C=C(N)F: ΔE 51.0 ± 0.7 kcal/mol, activation energy 73.3 ± 0.7 kcal/mol
- C=C[C@H](C)[C@@H](N=C)C(=N)F: ΔE 26.2 ± 0.7 kcal/mol, activation energy 94.7 ± 0.8 kcal/mol
- C[C@@H]1C=N/C(=C(\N)F)[C@H]1C: ΔE 5.0 ± 0.7 kcal/mol, activation energy 96.0 ± 0.7 kcal/mol
- C/C=C(\C)CN=C=C(N)F: ΔE 49.1 ± 0.7 kcal/mol, activation energy 112.0 ± 0.7 kcal/mol

---

**OCCC1=C[C@@H]2C[C@H]12**
- OCCC1=CCC=C1: ΔE -45.6 ± 0.3 kcal/mol, activation energy 29.3 ± 2.1 kcal/mol
- OCC[C@@]12C=C[C@@H]1C2: ΔE 2.0 ± 0.3 kcal/mol, activation energy 32.4 ± 0.3 kcal/mol
- C=C1C[C@@H]2C[C@H]12.C=O: ΔE 8.6 ± 0.3 kcal/mol, activation energy 36.3 ± 0.3 kcal/mol
- C=C1C=CC1CCO: ΔE -16.2 ± 0.3 kcal/mol, activation energy 62.6 ± 2.0 kcal/mol
- CC1C=C/C1=C/CO: ΔE -18.3 ± 0.3 kcal/mol, activation energy 63.9 ± 2.0 kcal/mol
- OC/C=C1/C=CCC1: ΔE -45.0 ± 0.3 kcal/mol, activation energy 64.8 ± 0.4 kcal/mol
- C=CC1=C[C@@H]2C[C@H]12.O: ΔE 7.5 ± 0.3 kcal/mol, activation energy 66.0 ± 0.4 kcal/mol

---

**FC12CC1=N2**
- [C-]#[N+]C(=C)F: ΔE -43.0 ± 0.3 kcal/mol, activation energy 1.4 ± 0.4 kcal/mol
- C=[C-][N+]#CF: ΔE -3.2 ± 0.3 kcal/mol, activation energy 27.1 ± 0.3 kcal/mol